Calculated reactions, lowest barriers found (gas phase, electronic energies; products apart; closed-shell steps only; from a machine-learned potential)

{
  "reactant": "C=NN(CC)B(CN)C(=C)C",
  "reactions_kj_mol": [
    {
      "product": "C=C(C)B(CN)/N=C\\C.C=N",
      "reaction_energy": 12,
      "barrier": 290,
      "error": 3
    },
    {
      "product": "C=C.C=C(C)B(CN)/N=N/C",
      "reaction_energy": 144,
      "barrier": 291,
      "error": 3,
      "type": "loss of ethylene"
    },
    {
      "product": "C=C=C.C=NN(BCN)CC",
      "reaction_energy": 183,
      "barrier": 296,
      "error": 3
    },
    {
      "product": "C=NN(CC)B1CNC1(C)C",
      "reaction_energy": 34,
      "barrier": 306,
      "error": 3
    }
  ]
}

{
  "reactant": "C[C@@]12CN[C@@](C)(N)N1C2",
  "reactions_kj_mol": [
    {
      "product": "CC(=N)NCC1(C)CN1",
      "reaction_energy": 14,
      "barrier": 258,
      "error": 3
    },
    {
      "product": "C/C(N)=N/CC1(C)CN1",
      "reaction_energy": 8,
      "barrier": 262,
      "error": 3
    }
  ]
}

{
  "reactant": "C=C([SiH3])C(O)OCNC",
  "reactions_kj_mol": [
    {
      "product": "C=C([SiH3])C=O.C=O.CN",
      "reaction_energy": 121,
      "barrier": 109,
      "error": 3
    },
    {
      "product": "C=C([SiH3])C(O)O.C=NC",
      "reaction_energy": 65,
      "barrier": 208,
      "error": 3
    },
    {
      "product": "C=C([SiH3])C=O.CNCO",
      "reaction_energy": 47,
      "barrier": 211,
      "error": 3
    },
    {
      "product": "CN1CO[C@@H](O)[C@]1(C)[SiH3]",
      "reaction_energy": -29,
      "barrier": 238,
      "error": 3
    },
    {
      "product": "O[C@@H]1OCNCC[C@@H]1[SiH3]",
      "reaction_energy": -61,
      "barrier": 405,
      "error": 3
    }
  ]
}

{
  "reactant": "C[C@@]1(O)C[C@@]1(N)CCl",
  "reactions_kj_mol": [
    {
      "product": "C[C@@]1(O)[CH-][C@@]1([NH3+])CCl",
      "reaction_energy": 258,
      "barrier": 285,
      "error": 2,
      "type": "[1,3] hydrogen shift"
    },
    {
      "product": "C[C-]([OH2+])CC(=N)CCl",
      "reaction_energy": 261,
      "barrier": 291,
      "error": 3
    },
    {
      "product": "CC1=CC1(N)CCl.O",
      "reaction_energy": 147,
      "barrier": 317,
      "error": 2,
      "type": "loss of water"
    },
    {
      "product": "C=C(O)C(C)(N)CCl",
      "reaction_energy": -46,
      "barrier": 335,
      "error": 9
    },
    {
      "product": "C=C1CC1(N)CCl.O",
      "reaction_energy": 119,
      "barrier": 348,
      "error": 2,
      "type": "loss of water"
    },
    {
      "product": "CC(C)(O)C(=N)CCl",
      "reaction_energy": -59,
      "barrier": 352,
      "error": 2
    }
  ]
}